Lowest calculated barriers found (gas phase, no zero-point energy; products apart; closed-shell steps only)

From C=C1C[C@H]([SiH2][SiH3])[C@](O)(F)[C@@H]1C

| product | barrier (eV) | reaction energy (eV) |
|---|---|---|
| C=C1C[C@H]([SiH2][SiH3])C(=O)[C@@H]1C.F | 1.73 ± 0.03 | +0.26 ± 0.03 |
| C=C(CC[SiH2][SiH3])C(C)C(=O)F | 3.53 ± 0.03 | +0.05 ± 0.03 |
| C=C(CC)CC([SiH2][SiH3])C(=O)F | 3.59 ± 0.03 | -0.03 ± 0.03 |


From CCS[C@]1(F)S[C@H]1N

| product | barrier (eV) | reaction energy (eV) |
|---|---|---|
| CCSC(N)C(F)=S | 0.88 ± 0.02 | -0.13 ± 0.02 |
| CCSC(N)(F)C=S | 2.21 ± 0.03 | -0.04 ± 0.02 |
| CCS/C(F)=C(/N)S | 2.41 ± 0.09 | +0.01 ± 0.02 |
| CCSC(F)(S)C=N | 2.52 ± 0.03 | +0.14 ± 0.02 |


From C=C[C@H]1O[C@@]1(C=O)NC

| product | barrier (eV) | reaction energy (eV) |
|---|---|---|
| C=CC(O)/C(C=O)=N/C | 1.51 ± 0.03 | -0.45 ± 0.03 |
| C/C=C\O/C(C=O)=N\C | 1.63 ± 0.03 | -0.50 ± 0.03 |
| CNC/C=C\C(=O)C=O | 2.06 ± 0.03 | -0.66 ± 0.03 |
| C=CC(O)C(=C=O)NC | 2.14 ± 0.03 | -0.07 ± 0.03 |
| C=C=CC(O)(C=O)NC | 3.20 ± 0.03 | -0.03 ± 0.03 |


From C/C=C(/F)N(C)NCO

| product | barrier (eV) | reaction energy (eV) |
|---|---|---|
| CC/C(F)=N/C.N=CO | 1.46 ± 0.03 | -1.29 ± 0.03 |
| C=NN(C)/C(F)=C\C.O | 2.53 ± 0.03 | +0.29 ± 0.03 |
| C=N/C(F)=C\C.NCO | 3.05 ± 0.03 | -0.36 ± 0.03 |


From C=C1CCCC=N1

| product | barrier (eV) | reaction energy (eV) |
|---|---|---|
| CC1=NC=CCC1 | 2.63 ± 0.02 | -0.12 ± 0.02 |
| C1CN=C2CC2C1 | 3.28 ± 0.09 | +1.52 ± 0.02 |


From C/N=C1\CCC(=O)N1

| product | barrier (eV) | reaction energy (eV) |
|---|---|---|
| CNC1=NC(=O)CC1 | 2.16 ± 0.02 | +0.05 ± 0.02 |
| C/N=C1\CCC(O)=N1 | 2.37 ± 0.02 | +0.68 ± 0.02 |
| C/N=C1\CC=C(O)N1 | 3.41 ± 0.03 | +1.14 ± 0.02 |
| C/N=C(/N)CC=C=O | 3.79 ± 0.02 | +1.63 ± 0.02 |
| CNC(=N)CC=C=O | 4.37 ± 0.03 | +1.47 ± 0.02 |